Computed reactions, easiest found (gas phase, no zero-point energy; products apart; ±0.5 kcal/mol)

C=C1[C@H](Cl)[C@]1(C)O

| product | barrier (kcal/mol) | reaction energy (kcal/mol) |
|---|---|---|
| C=C=CC(C)=O.Cl | 32.9 | -7.9 |